Calculated reaction energies (gas phase, no zero-point energy; products apart; from a machine-learned potential, ±0.6 kcal/mol)

Start: CCC(C)O/C=C\F
* C/C=C/C.O=CCF, ΔE = +8 kcal/mol
* C=CCC.O=CCF, ΔE = +10 kcal/mol
* C/C=C\C.O=CCF, ΔE = +9 kcal/mol
* C/C=C/C.O/C=C\F, ΔE = +14 kcal/mol
* CC/C(C)=[O+]/[CH-]CF, ΔE = +40 kcal/mol  ([1,4] hydrogen shift)
* C=CCC.O/C=C\F, ΔE = +16 kcal/mol
* CC(C)CO/C=C\F, ΔE = +2 kcal/mol